Substituent effects on [R]C(=C)CC[O-], calculated (gas phase, no zero-point energy; products in contact; closed-shell steps only; lowest routes found; from a machine-learned potential)

R = propynyl: C=C(C#CC)CC[O-] → C1CO1.C=C=C=[C-]C

R,barrier / kcal/mol,reaction energy / kcal/mol
cyano,51.2 ± 0.5,41.9 ± 0.5
carboxy,53.6 ± 0.3,42.9 ± 0.3
trifluoromethyl,55.7 ± 0.6,46.9 ± 0.6
propynyl,56.5 ± 0.3,49.6 ± 0.3
silyl,56.8 ± 0.4,48.7 ± 0.4
phenoxy,60.4 ± 0.5,50.6 ± 0.5
formyl,60.9 ± 0.3,41.7 ± 0.3
fluoro,62.2 ± 0.4,54.4 ± 0.4
methoxy,64.4 ± 0.3,57.2 ± 0.3
acetamido,65.0 ± 0.6,56.9 ± 0.6
ethyl,69.4 ± 0.3,62.6 ± 0.3